Calculated reactions (electronic energies, gas phase; products apart; from a machine-learned potential, ±0.02 eV)

C1=C2[C@H]1CN[C@@H:2]([F:1])[CH2:3]2>>C1=C2C1CN[CH:2]=[CH:3]2.[FH:1]
broken F1–C2, C3–H4; formed F1–H4
barrier 1.73 eV, energy change 0.53 eV

C1=C2C[C@H:2]([F:1])[NH:3]C[C@@H]12>>C1=C2C[CH:2]=[N:3]CC12.[FH:1]
broken F1–C2, N3–H4; formed F1–H4
barrier 1.73 eV, energy change 0.65 eV

F[C@H:1]1[CH2:2]C2=[CH:3][C@@H]2C[NH:4]1>>F/[CH:1]=[N:4]\CC1C(=[CH2:2])[CH2:3]1
broken C1–C2, N4–H5; formed C3–H5
barrier 2.26 eV, energy change -0.23 eV

C1=C2C[C@H:2]([F:1])[NH:4][CH2:3][C@@H]12>>C1=C(C[CH:2]=[NH:4])C1[CH2:3][F:1]
broken F1–C2, C3–N4; formed F1–C3
barrier 3.71 eV, energy change 0.38 eV

F[C@H]1CC2=C[C@@H:1]2[CH2:2][NH:3]1>>FC(CC1=C[CH2:1]1)[N:3]=[CH2:2]
broken C1–C2, N3–H4; formed C1–H4
barrier 4.82 eV, energy change 0.49 eV